Lowest calculated barriers found (gas phase, electronic energies; relative to separate molecules; products apart, ions in contact)

reaction, barrier, reaction energy (kJ/mol)
CC(N)=C=CO.CP(Br)C=C=O>>C/C(N)=C(C=O)\C(O)=C/P(C)Br,56 ± 4,-216 ± 4
CC(N)=C=CO.CP(Br)C=C=O>>CP(Br)/C=C(\O)C(C)(N)C#CO,178 ± 4,-9 ± 4
C=C(C)[C@@]1(F)S[C@@H]1CO>>CC1=C(F)C(CO)SC1,190 ± 9,-71 ± 3
C=C(C)[C@@]1(F)S[C@@H]1CO>>C=C(C)/C(F)=C(\S)CO,229 ± 9,13 ± 3
C=C(C)[C@@]1(F)S[C@@H]1CO>>CC(C)=C(F)C(=S)CO,234 ± 9,-17 ± 3
C=C(C)[C@@]1(F)S[C@@H]1CO>>C=C(C)C(=S)C(F)CO,255 ± 3,-2 ± 3
C=C(C)[C@@]1(F)S[C@@H]1CO>>C=C(C)C(F)(S)/C=C/O,257 ± 3,7 ± 3
C=C(C)[C@@]1(F)S[C@@H]1CO>>C=CC(F)(SO)C(=C)C,299 ± 9,53 ± 3
C=C(C)[C@@]1(F)S[C@@H]1CO>>C=C(C)C1(F)SC1=C.O,323 ± 3,83 ± 3
C=C(C)[C@@]1(F)S[C@@H]1CO>>C=C(C)C1(F)CS1.C=O,371 ± 3,89 ± 3
CC1(F)COC(Br)=N1>>Cc1coc(Br)n1.F,218 ± 2,20 ± 2
CC1(F)COC(Br)=N1>>CC1=NC(F)(Br)OC1,231 ± 2,-2 ± 2
CC1(F)COC(Br)=N1>>C=C1COC(Br)=N1.F,237 ± 2,73 ± 2
CC1(F)COC(Br)=N1>>C/C(CF)=N/C(=O)Br,260 ± 2,4 ± 2
CC1(F)COC(Br)=N1>>CC/C(F)=N\C(=O)Br,281 ± 2,-29 ± 2
CC1(F)COC(Br)=N1>>C=C(F)COC(=N)Br,320 ± 2,77 ± 2
CC1(F)COC(Br)=N1>>CC(F)(C=O)/N=C/Br,385 ± 9,53 ± 2
CCCC(=N)C/C(C)=C\Br>>C=C(C)CBr.CCCC#N,186 ± 3,23 ± 3
CCCC(=N)C/C(C)=C\Br>>CCCC1=[NH+]C=C(C)C1.[Br-],197 ± 3,-53 ± 3
CCCC(=N)C/C(C)=C\Br>>CCC/C(N)=C/C(C)=C\Br,272 ± 3,3 ± 3
CCCC(=N)C/C(C)=C\Br>>CCC[C@@H]1N[C@H]1/C(C)=C\Br,318 ± 9,73 ± 3
CCCC(=N)C/C(C)=C\Br>>CCCC1=NC(C)(CBr)C1,372 ± 3,15 ± 3
CCCC(=N)C/C(C)=C\Br>>C/C(=C/Br)CC#N.CCC,433 ± 3,33 ± 3
C[C@@](N)(Cl)[C@@H](C#N)CN>>CC(=N)C(C#N)CN.Cl,104 ± 3,67 ± 3
C[C@@](N)(Cl)[C@@H](C#N)CN>>C=C(N)C(C#N)CN.Cl,132 ± 3,83 ± 3
C[C@@](N)(Cl)[C@@H](C#N)CN>>C=C(C#N)C(C)(N)Cl.N,244 ± 3,65 ± 3
C[C@@](N)(Cl)[C@@H](C#N)CN>>CC(=N)Cl.N=C=CCN,248 ± 3,186 ± 3
C[C@@](N)(Cl)[C@@H](C#N)CN>>C=C(N)Cl.N=C=CCN,296 ± 3,225 ± 3
C[C@@](N)(Cl)[C@@H](C#N)CN>>C[C@@](N)(Cl)[C@@H]1CNC1=N,378 ± 3,63 ± 3
C[C@@](N)(Cl)[C@@H](C#N)CN>>C[C@@](N)(Cl)[C@@]1(CN)C=N1,393 ± 9,166 ± 3
C/C(=C\N)C1(N)CO1>>C/C(=C\N)C(=[NH2+])C[O-],82 ± 2,67 ± 2
C/C(=C\N)C1(N)CO1>>C/C(=C\N)C(=N)CO,93 ± 2,-75 ± 2
C/C(=C\N)C1(N)CO1>>C/C(C=N)=C(\N)CO,189 ± 2,-69 ± 2
N#CN1CPC1=O>>C=NC#N.O=C=P,187 ± 2,105 ± 2
N#CN1CPC1=O>>C=P.N#CN=C=O,213 ± 2,82 ± 2
N#CN1CPC1=O>>N#CNCP=C=O,256 ± 2,20 ± 2
N#CN1CPC1=O>>N#CN1CP=C1O,298 ± 2,65 ± 2
O=C=CSC=S>>O=C1S[C@@H]2S[C@H]12,143 ± 2,-32 ± 2
O=C=CSC=S>>O=C1SC1C=S,152 ± 2,7 ± 2
O=C=CSC=S>>[O-]C1=C[S+]2SC12,166 ± 9,105 ± 2
O=C=CSC=S>>C#COSC=S,269 ± 2,217 ± 2
O=C=CSC=S>>S=C[O+]=C=C[S-],320 ± 9,272 ± 2
O=C=CSC=S>>OC1=CSC1=S,361 ± 2,21 ± 2
CCC(=S)C(N)N>>CC[C@@]1(S)N[C@@H]1N,176 ± 2,59 ± 2
CCC(=S)C(N)N>>C/C=C(/S)C(N)N,229 ± 2,17 ± 2
CCC(=S)C(N)N>>CCC(=S)C=N.N,241 ± 2,49 ± 2
CCC(=S)C(N)N>>CCC=S.N=CN,276 ± 2,56 ± 2
CCC(=S)C(N)N>>C=C.NC(N)C=S,283 ± 2,129 ± 2
CCC(=S)C(N)N>>NC(N)C1(S)CC1,325 ± 9,38 ± 2
C=C[C@@H](C)[C@H](O)CN>>C/C=C/C.NCC=O,183 ± 2,53 ± 2
C=C[C@@H](C)[C@H](O)CN>>C/C=C\C.N/C=C/O,260 ± 2,96 ± 2
C=C[C@@H](C)[C@H](O)CN>>C[C@@H]1CCNC[C@H]1O,274 ± 2,-63 ± 2
C=C[C@@H](C)[C@H](O)CN>>C[C@@H]1[C@@H](C)O[C@@H]1CN,285 ± 2,19 ± 2
C=C[C@@H](C)[C@H](O)CN>>C=CCC.NCC=O,379 ± 2,63 ± 2
C=C[C@@H](C)[C@H](O)CN>>C=CC(C)C=O.CN,382 ± 2,68 ± 2
C=C(N)CO.FCCN=S>>N/C(=C\O)CSNCCF,-7 ± 3,-158 ± 3
C=C(N)CO.FCCN=S>>NC1(CSNCCF)CO1,3 ± 3,-118 ± 3
C=C(N)CO.FCCN=S>>N=C(CO)CSNCCF,36 ± 3,-154 ± 3
C=C(N)CO.FCCN=S>>CC(N)(CO)S/N=C/CF,46 ± 3,-177 ± 3
C=C(N)CO.FCCN=S>>NC(CO)CS/N=C/CF,48 ± 3,-158 ± 3
CC[C@@H]1[C@H](C)[C@H]1C(=O)Cl>>CC[C@H]1C(=C=O)[C@H]1C.Cl,188 ± 3,167 ± 3
CC[C@@H]1[C@H](C)[C@H]1C(=O)Cl>>CC[C@@H](C=C=O)[C@H](C)Cl,277 ± 3,28 ± 3
CC[C@@H]1[C@H](C)[C@H]1C(=O)Cl>>CC[C@@H](Cl)[C@H](C)C=C=O,280 ± 3,27 ± 3
CC[C@@H]1[C@H](C)[C@H]1C(=O)Cl>>C=CC(/C=C(/O)Cl)CC,293 ± 3,79 ± 3